Calculated barriers (gas phase, electronic energies; relative to separate molecules; closed-shell steps only; from a machine-learned potential)

product, barrier (kcal/mol)

From C/C(O)=[O+]/CC1CO1
CC(=O)[OH+]CC1CO1	26.6 ± 0.3  ([1,3] hydrogen shift)
CC1=[O+]CC(CO)O1	27.0 ± 0.3
CC1=[O+]CC(O)CO1	39.9 ± 0.5
C/C(O)=[O+]/C=C/CO	70.3 ± 0.3


From C=C(CC)[C@](C)(C#N)[C@H](C)S
C=C(CC)[C@]1(C)[C]NS[C@H]1C	62.1 ± 0.8
C[C@H](S)[C@@](C)(C#N)C1(C)CC1	86.0 ± 2.1


From C=C(F)C(=C)N=C=NC
CN=C=NC1=C(F)CC1	45.2 ± 0.7  (ring closure (ring of 4))
C=C(F)/C(C)=N/C1=NC1	63.9 ± 0.7
C=NC1=NC1(C)C(=C)F	65.6 ± 0.7
C=C(F)/C(CC)=N/C#N	66.6 ± 2.1  ([1,5] shift of a group)
C#CC(=C)N=C=NC.F	76.3 ± 0.6  (loss of hydrogen fluoride)
C=N/C=N/C(=C)C(=C)F	80.7 ± 0.6  ([1,3] hydrogen shift)


From C=C(CC)C(C)=N
CCC1=C(C)NC1	57.1 ± 0.5  (ring closure (ring of 4))
C=C(N)C(=C)CC	67.2 ± 0.5  ([1,3] hydrogen shift)
CCC1(C)N=C1C	72.9 ± 2.1
CC(=N)C1(C)CC1	78.5 ± 2.1
CCC1(C)CC1=N	78.6 ± 2.1
C.C=C(C#N)CC	102.4 ± 0.5  (loss of methane)


From C=C1C(=O)N1C.S=NCCl
CN1SN(CCl)CC1=C=O	1.3 ± 2.1
CN1C(=O)C1CS/N=C/Cl	10.9 ± 2.1  (addition)
CN1C([O-])=C1C[N+](=S)CCl	11.7 ± 2.1  (addition)


From CCS[C@H](S)[C@@H](C)CC
CCC(C)C=S.CCS	38.3 ± 0.6
C.CCS[C@@H]1S[C@H]1CC	86.2 ± 0.6  (loss of methane)


From CC1(N)C2=CCOC1=CC2
C=C[C@]12C[C@H]1C(=O)[C@]2(C)N	0.9 ± 0.7  ([3,3] sigmatropic shift)
C/C(N)=C1/OCC=C2CC21	18.7 ± 0.9  ([1,3] shift of a group)
CC1([NH3+])C2=C[CH-]OC1=CC2	41.6 ± 0.7  ([1,5] hydrogen shift)


From CCCC(N)C1=CCS1
C=CC(=S)C(N)CCC	28.7 ± 0.6  (ring opening)
C1=CSC1.CCCC=N	84.0 ± 0.6
N[C@H]1CCC[C@]12CCS2	98.9 ± 0.6


From C=NCC#CSC(C)=S
C#N.C=C=CSC(C)=S	44.1 ± 0.6  (loss of hydrogen cyanide)
C=NC=C=C1SC1(C)S	46.0 ± 0.6
C=C=S.C=NCC=C=S	56.4 ± 0.6
C=NC/C=[C-]/[S+]1SC1=C	57.0 ± 0.7
C=C=S.C=NCC#CS	60.9 ± 0.6
C=N/C=C\[C]SC(C)=S	61.7 ± 0.6  ([1,2] hydrogen shift)
C=NCC#CSC(=C)S	61.8 ± 0.6  ([1,3] hydrogen shift)


From C=C1OCN2NC12OCC
C=C1OC[N-][NH+]=C1OCC	36.2 ± 0.8  (ring opening)
C=C1OC=NC1(N)OCC	65.1 ± 2.1
CCO[C@]12N3CO[C@@]1(C)N32	77.5 ± 0.7
C#CC1(OCC)NN1CO	89.3 ± 0.7


From C/C=C/C1C=C1.O=C1OC(=O)C1=S
C[C@H]1C(=O)C(=S)C(=O)O[C@@H]1C1C=C1	21.2 ± 0.9
C[C@H]1C(=S)C(=O)OC(=O)[C@@H]1C1C=C1	25.5 ± 2.2
C/C=C/[C@H]1[C@H]2OC(=O)C(=S)C(=O)[C@@H]12	29.4 ± 1.0
C/C=C/C1=C[C@H]1O[C@H]1OC(=O)C1=S	33.6 ± 0.9  (addition)
C[C@H]1OC(=O)C(=S)C(=O)[C@@H]1C1C=C1	34.0 ± 0.9


From CC#CC1=CC(Br)(Br)OC=N1
CC#CC1=NC(Br)OC(Br)=C1	19.8 ± 0.8  ([1,5] shift of a group)
CC#C/C(C=C(Br)Br)=N/C=O	33.8 ± 0.8  (ring opening)
C=C=C=C1CC(Br)(Br)OC=N1	73.2 ± 0.8  ([1,5] hydrogen shift)